Calculated reaction path (electronic energies, gas phase; from a machine-learned potential, ±0.5 kcal/mol)

CCN(SC)C(C)CF → C=CCF.CCNSC

23
reactant, positions in Å
C 1.30 2.08 0.50
C 0.05 1.42 -0.06
N 0.02 -0.01 0.26
S -0.30 -0.32 1.91
C 1.24 -1.11 2.38
C -0.76 -0.85 -0.65
C -2.19 -0.36 -0.88
C -0.05 -1.02 -1.97
F 1.16 -1.67 -1.78
H 1.34 1.96 1.58
H 2.19 1.63 0.07
H 1.30 3.15 0.28
H -0.84 1.94 0.31
H 0.05 1.52 -1.14
H 2.08 -0.43 2.26
H 1.14 -1.39 3.43
H 1.41 -2.01 1.78
H -0.80 -1.83 -0.18
H -2.75 -1.08 -1.47
H -2.70 -0.23 0.08
H -2.21 0.59 -1.41
H 0.16 -0.07 -2.46
H -0.65 -1.64 -2.64

23
transition state, 73.0 kcal/mol above the reactant
C 1.35 1.76 0.54
C -0.11 1.60 0.16
N -0.73 0.28 0.45
S -0.54 -0.32 2.08
C 1.05 -1.15 2.03
C -0.84 -0.87 -0.72
C -2.24 -0.65 -1.13
C 0.18 -0.71 -1.80
F 1.49 -0.74 -1.31
H 1.47 1.70 1.62
H 1.98 1.01 0.06
H 1.69 2.74 0.22
H -0.70 2.33 0.70
H -0.26 1.77 -0.90
H 1.88 -0.45 2.07
H 1.06 -1.78 2.92
H 1.13 -1.77 1.15
H -0.67 -1.79 -0.16
H -2.91 -1.49 -0.97
H -1.85 0.32 0.17
H -2.36 -0.20 -2.12
H 0.05 0.22 -2.35
H 0.08 -1.54 -2.49

23
product, +17.0 kcal/mol relative to the reactant
C 2.43 1.99 1.15
C 1.24 1.84 0.22
N 0.65 0.51 0.32
S -0.23 0.20 1.74
C 0.80 -1.07 2.49
C -1.76 -1.45 -1.48
C -2.99 -1.47 -0.96
C -1.45 -0.81 -2.78
F -0.56 0.25 -2.59
H 2.13 1.82 2.18
H 3.21 1.27 0.90
H 2.85 2.99 1.08
H 0.51 2.63 0.44
H 1.56 1.97 -0.81
H 1.81 -0.70 2.66
H 0.34 -1.32 3.44
H 0.83 -1.95 1.86
H -0.93 -1.89 -0.94
H -3.19 -1.94 -0.01
H 0.06 0.32 -0.48
H -3.82 -1.02 -1.48
H -2.34 -0.40 -3.25
H -0.96 -1.50 -3.47

Changing bonds at start, saddle and product (Å; atoms numbered as listed): N3–C6 1.47, 1.65, 3.58; C7–H20 1.09, 1.66, 3.57; N3–H20 2.73, 1.16, 1.01


NCOS(=O)(=O)[O-] → C=N.O=S(=O)([O-])O

11
reactant, positions in Å
C -0.73 -0.63 0.39
O -0.72 0.53 -0.44
S 0.58 1.51 -0.20
O 0.41 2.47 -1.25
O 0.42 2.01 1.15
O 1.72 0.62 -0.35
N 0.02 -1.74 -0.12
H -0.36 -0.36 1.38
H -1.78 -0.91 0.47
H 0.97 -1.41 -0.24
H -0.32 -1.96 -1.05

11
transition state, 29.6 kcal/mol above the reactant
C -0.82 -0.86 0.46
O -0.84 0.72 -0.42
S 0.49 1.44 -0.23
O 0.62 2.48 -1.21
O 0.63 1.85 1.15
O 1.54 0.35 -0.53
N 0.16 -1.64 0.01
H -0.67 -0.41 1.43
H -1.86 -1.07 0.21
H 1.09 -0.65 -0.26
H -0.13 -2.10 -0.85

11
product, +14.4 kcal/mol relative to the reactant
C -0.82 -1.20 0.71
O -0.87 1.08 -0.84
S 0.39 1.66 -0.42
O 0.80 2.83 -1.13
O 0.52 1.73 1.03
O 1.52 0.57 -0.88
N 0.09 -2.00 0.30
H -0.55 -0.40 1.39
H -1.85 -1.24 0.38
H 1.29 -0.27 -0.44
H -0.30 -2.66 -0.37

Bond lengths, start to saddle to product (Å; atoms in order): C1–O2 1.43, 1.80, 2.76; N7–H10 1.02, 1.38, 2.23; O6–H10 2.17, 1.13, 0.97


CC1=CC(C=O)C=CC1 → CC1=CC=C[C@@H]2[C@H](O)[C@H]12

19
reactant, positions in Å
C 0.86 -0.75 2.29
C 0.43 -0.44 0.89
C -0.80 -0.02 0.60
C -1.27 0.30 -0.79
C -1.88 1.69 -0.80
O -1.61 2.56 -1.60
C -0.21 0.14 -1.83
C 1.02 -0.28 -1.55
C 1.47 -0.64 -0.17
H 1.22 -1.78 2.36
H 0.05 -0.62 3.00
H 1.69 -0.11 2.59
H -1.52 0.10 1.40
H -2.12 -0.36 -1.02
H -2.63 1.88 -0.01
H -0.48 0.41 -2.84
H 1.74 -0.38 -2.35
H 2.36 -0.06 0.08
H 1.81 -1.69 -0.15

19
transition state, 37.3 kcal/mol above the reactant
C 0.86 -0.68 2.16
C 0.36 -0.41 0.77
C -0.99 -0.26 0.51
C -1.43 0.13 -0.91
C -1.10 1.45 -0.33
O 0.02 2.04 -0.57
C -0.50 -0.39 -1.94
C 0.81 -0.47 -1.64
C 1.27 -0.14 -0.28
H 1.37 -1.64 2.19
H 0.05 -0.68 2.88
H 1.58 0.08 2.45
H -1.73 -0.41 1.27
H -2.49 -0.05 -1.08
H -1.81 1.92 0.35
H -0.89 -0.69 -2.90
H 1.53 -0.79 -2.38
H 0.88 1.22 -0.40
H 2.33 -0.28 -0.07

19
product, +9.7 kcal/mol relative to the reactant
C 0.85 -0.65 2.23
C 0.45 -0.44 0.80
C -0.89 0.11 0.57
C -1.40 0.16 -0.91
C -1.03 1.42 -0.16
O 0.07 2.18 -0.51
C -0.47 -0.35 -1.91
C 0.80 -0.68 -1.61
C 1.27 -0.72 -0.24
H 1.85 -1.07 2.29
H 0.16 -1.32 2.73
H 0.84 0.30 2.77
H -1.63 -0.08 1.34
H -2.45 0.00 -1.08
H -1.85 2.05 0.14
H -0.84 -0.47 -2.93
H 1.47 -1.02 -2.39
H 0.67 1.62 -1.03
H 2.27 -1.08 -0.04

Changing bonds at start, saddle and product (Å; atoms numbered as listed): C9–H18 1.10, 1.42, 2.54; C3–C5 2.47, 1.91, 1.50; O6–H18 5.05, 1.21, 0.96